Isomers by computed energy, kcal/mol (electronic energies, gas phase; best shapes found)

isomer,energy
C=NSC(C)C(=O)O,0.0
C=NSC(C)(O)C=O,18.3 ± 0.6
C[C@@]12SN1CO[C@@H]2O,18.6 ± 0.6
C=NSC(=C)C(O)O,25.4 ± 0.6
C=NS[C@]1(C)O[C@@H]1O,34.3 ± 0.6

---

isomer,energy
C[C@H]1C[C@]2(CF)C[C@@H](O2)S1,0.0
CC(S)C/C(=C/C=O)CF,0.8 ± 0.7
C[C@H](S)C[C@]1(CF)C=CO1,21.9 ± 0.7

---

isomer,energy
C=CC(C=O)=[PH](C)Cl,0.0
C=CC(Cl)(C=O)PC,7.5 ± 0.6
CPC1OCC=C1Cl,7.8 ± 0.6
C=C[C@]1(Cl)[C@@H](O)P1C,16.2 ± 0.6

---

isomer,energy
NN=C=C1CCNC(=S)C1=O,0.0
NN=C=C1CCN=C(S)C1=O,5.0 ± 0.8
C=CC(=C=NN)C(=O)C(=N)S,16.1 ± 0.8
N=CCC(=C=NN)C(=O)C=S,22.1 ± 0.8
C=NC(=S)C(=O)C(C)=C=NN,22.6 ± 0.8

---

isomer,energy
CC1CC(=O)NS1,0.0
C=CSNC(C)=O,13.2 ± 0.5
N=C(O)CCC=S,13.9 ± 0.5
C=CS/N=C(/C)O,22.7 ± 0.5
C=C1NSC(C)O1,31.5 ± 0.5
C=CSNC(=C)O,37.0 ± 0.5

---

isomer,energy
C=C1NCC(=O)O1,0.0
C=C=NCC(=O)O,15.4 ± 0.5
C#CNCC(=O)O,29.1 ± 0.5
N=C=CC1(O)CO1,48.8 ± 0.5
C=C(O)OC=C=N,50.3 ± 0.5
C#CNC=C(O)O,54.1 ± 0.5
C#CN1CC1(O)O,66.2 ± 0.5
OC1(O)C=C=NC1,77.5 ± 2.1